Loss of ketene, calculated (gas phase, no zero-point energy; products apart; closed-shell steps only; machine-learned potential, ±0.6 kcal/mol)

(barrier, reaction energy; kcal/mol)
- CC(=O)[C@H]1C[C@H](C)CC1=O → C=C=O.CC1CCC(=O)C1: 90.6, 30.0
- C=CC(N=C=O)OC(C)=O → C=C=O.C=CC(O)N=C=O: 76.1, 39.0
- C=C(O)CC(=O)Cl → C=C(O)Cl.C=C=O: 46.5, 34.5
- C=C(O)C(C)C1(F)OCO1 → C=C=O.CCC1(F)OCO1: 95.1, 15.7
- C#CO/C(N)=C/CC → C=C=O.CCC=C=N: 28.9, -12.3
- C=CC(N=C=O)C(C)=O → C/C=C\N=C=O.C=C=O: 69.0, 23.5